Computed reactions, easiest found (electronic energies, gas phase; reactants and products apart; closed-shell steps only)

From [BH3-][N+](C)(C)CO
  BN(C)C.CO   Ea = 80.4 ± 0.5 kcal/mol, energy change -4.5 ± 0.4 kcal/mol  (loss of methanol)
  BN(C)CO.C   Ea = 86.2 ± 0.5 kcal/mol, energy change -14.6 ± 0.4 kcal/mol  (loss of methane)

From CC(CF)CP.CC1(C)NN1
  CC(C)CF.CC1(C)NN1P   Ea = 68.3 ± 0.8 kcal/mol, energy change -0.8 ± 0.8 kcal/mol

From CCC1=C(F)C1F
  CCC1=CC1(F)F   Ea = 44.7 ± 0.5 kcal/mol, energy change -11.5 ± 0.5 kcal/mol  ([1,3] shift of a group)
  C/C=C1C=C/1F.F   Ea = 51.8 ± 0.5 kcal/mol, energy change +24.4 ± 0.5 kcal/mol  (loss of hydrogen fluoride)
  C/C=C1C=C\1F.F   Ea = 51.9 ± 0.5 kcal/mol, energy change +24.2 ± 0.5 kcal/mol  (loss of hydrogen fluoride)
  CCC#CC(F)F   Ea = 62.4 ± 0.6 kcal/mol, energy change -20.9 ± 0.5 kcal/mol
  CCC(F)=C=CF   Ea = 65.1 ± 2.1 kcal/mol, energy change -13.5 ± 0.5 kcal/mol

From CC1(C(O)=C=O)CC[SiH2]1
  CC1=C(O)[SiH2]CC1.[C-]#[O+]   Ea = 29.1 ± 0.6 kcal/mol, energy change -30.4 ± 0.6 kcal/mol  (loss of carbon monoxide)
  C[C@@]12CC[Si@@H]1[C@]2(O)C=O   Ea = 33.2 ± 0.7 kcal/mol, energy change -1.3 ± 0.7 kcal/mol
  CC(=C=C=O)CC[SiH2]O   Ea = 35.4 ± 0.6 kcal/mol, energy change -36.4 ± 0.6 kcal/mol
  C[C@@]12CC[Si@H](O)C1=C2O   Ea = 66.9 ± 2.1 kcal/mol, energy change -30.6 ± 0.6 kcal/mol

From O=C(SS)C1=CCCOC1
  O=C1SS[C@@H]2CCOC[C@@H]12   Ea = 48.4 ± 2.1 kcal/mol, energy change -15.6 ± 0.7 kcal/mol
  C=C/C=C(\CO)C(=O)SS   Ea = 67.8 ± 0.7 kcal/mol, energy change +11.6 ± 0.7 kcal/mol
  C=C(CCC=O)C(=O)SS   Ea = 70.7 ± 0.7 kcal/mol, energy change +1.6 ± 0.7 kcal/mol
  O/C(SS)=C1\CO[C@@H]2C[C@H]12   Ea = 101.2 ± 0.7 kcal/mol, energy change +28.1 ± 0.7 kcal/mol

From CNC#CC(N)CO
  C=O.CNC=C=CN   Ea = 45.8 ± 0.6 kcal/mol, energy change +16.3 ± 0.6 kcal/mol  (loss of formaldehyde)
  CN=C=[C-]C([NH3+])CO   Ea = 50.6 ± 0.6 kcal/mol, energy change +38.1 ± 0.6 kcal/mol  ([1,5] hydrogen shift)
  C#CNC.N=CCO   Ea = 61.8 ± 0.6 kcal/mol, energy change +21.8 ± 0.6 kcal/mol
  C=C(N)C#CNC.O   Ea = 75.2 ± 0.6 kcal/mol, energy change +7.4 ± 0.6 kcal/mol  (loss of water)
  CN/C=C1/OCC1N   Ea = 75.3 ± 0.6 kcal/mol, energy change -4.7 ± 0.6 kcal/mol
  C=O.CNC#CCN   Ea = 94.3 ± 0.6 kcal/mol, energy change +23.4 ± 0.6 kcal/mol  (loss of formaldehyde)

From OBC1=CNCC1
  OBC1[C]NCC1   Ea = 63.8 ± 0.5 kcal/mol, energy change +32.8 ± 0.5 kcal/mol  ([1,2] hydrogen shift)
  N=CC1(BO)CC1   Ea = 65.2 ± 0.5 kcal/mol, energy change +18.2 ± 0.5 kcal/mol  ([1,3] shift of a group)
  OBC1=CCN=C1.[H][H]   Ea = 72.0 ± 0.5 kcal/mol, energy change +29.1 ± 0.5 kcal/mol  (loss of hydrogen)
  OBC1C=CNC1   Ea = 84.7 ± 2.1 kcal/mol, energy change +10.8 ± 0.5 kcal/mol

From C/C=C(\CC)C(C)C(C)C
  C=CC.CC=C(CC)CC   Ea = 59.1 ± 0.4 kcal/mol, energy change +24.0 ± 0.4 kcal/mol  (loss of propene)
  C.C=CC(=C)C(C)C(C)C   Ea = 80.3 ± 2.0 kcal/mol, energy change +19.2 ± 0.4 kcal/mol  (loss of methane)
  C=C[C@@H](CC)[C@@H](C)C(C)C   Ea = 85.2 ± 2.0 kcal/mol, energy change +4.0 ± 0.4 kcal/mol
  CCC1(C(C)C(C)C)CC1   Ea = 85.7 ± 2.0 kcal/mol, energy change +9.5 ± 0.4 kcal/mol

From CC1CCCO/C1=N\O
  CC(C#[N+][O-])CCCO   Ea = 54.2 ± 0.6 kcal/mol, energy change +24.4 ± 0.6 kcal/mol
  CC1=C(NO)OCCC1   Ea = 71.5 ± 0.6 kcal/mol, energy change +12.1 ± 0.6 kcal/mol  ([1,3] hydrogen shift)
  CC(=C=NO)CCCO   Ea = 88.5 ± 0.6 kcal/mol, energy change +31.6 ± 0.6 kcal/mol

From CC#C/N=C\PN
  CC=C=NC=[PH]=N   Ea = 47.1 ± 0.6 kcal/mol, energy change +18.6 ± 0.5 kcal/mol  ([1,6] hydrogen shift)

From C=C1C=C(/C=C(\O)CC)O1
  C=C1C/C(=C\C(=O)CC)O1   Ea = 19.6 ± 0.4 kcal/mol, energy change -14.1 ± 0.4 kcal/mol  ([1,5] hydrogen shift)
  C=C1C/C(=C\C(O)=C/C)O1   Ea = 66.5 ± 0.4 kcal/mol, energy change -0.5 ± 0.4 kcal/mol  ([1,5] hydrogen shift)

From CCC(C)(C)C(O)(F)CC
  CCC(=O)C(C)(C)CC.F   Ea = 39.0 ± 0.7 kcal/mol, energy change +7.6 ± 0.7 kcal/mol  (loss of hydrogen fluoride)
  C/C=C(\O)C(C)(C)CC.F   Ea = 51.8 ± 0.7 kcal/mol, energy change +18.0 ± 0.7 kcal/mol  (loss of hydrogen fluoride)
  C/C=C(\F)C(C)(C)CC.O   Ea = 74.9 ± 0.7 kcal/mol, energy change +19.2 ± 0.7 kcal/mol  (loss of water)
  C/C=C(/F)C(C)(C)CC.O   Ea = 78.0 ± 0.7 kcal/mol, energy change +24.2 ± 0.7 kcal/mol  (loss of water)
  CC.CCC(C)(C)C(=O)F   Ea = 85.7 ± 0.7 kcal/mol, energy change +3.0 ± 0.7 kcal/mol  (loss of ethane)